CN(C)/C=C/C(F)F with 7 partners: lowest computed barriers found (gas phase, no zero-point energy; relative to the pair in contact; products in contact; ±0.7 kcal/mol)

- bromide → CBr.C[N-]/C=C/C(F)F (barrier 49.9 kcal/mol, reaction energy 42.3 kcal/mol)
- nitronium → C[N+](C)=C/C=C/F.O=[N+]([O-])F (barrier 6.0 kcal/mol, reaction energy -17.8 kcal/mol)
- methoxymethyl cation → COCF.C[N+](C)=C/C=C/F (barrier 1.4 kcal/mol, reaction energy -29.4 kcal/mol)
- ammonium → C[N+](C)=C/C=C/F.F.N (barrier 4.4 kcal/mol, reaction energy -12.0 kcal/mol)
- methaniminium → C=N.C[N+](C)=C/C=C\F.F (barrier 2.4 kcal/mol, reaction energy -9.1 kcal/mol)
- acetylium → CC(=O)F.C[N+](C)=C/C=C\F (barrier 2.5 kcal/mol, reaction energy -38.7 kcal/mol)
- methoxide → CN(C)/[C-]=C/C(F)F.CO (barrier 7.7 kcal/mol, reaction energy 6.2 kcal/mol)